Calculated reactions (gas phase, no zero-point energy; relative to separate molecules; closed-shell steps only)

CPC(C)(C)C1(N)CCSC1
* CPC(C)(C)C1=CCSC1.N, Ea = 74.9 ± 0.8 kcal/mol
* [CH2-][SH+]CCC(=N)C(C)(C)PC, Ea = 77.3 ± 0.8 kcal/mol
* CCSCC(=N)C(C)(C)PC, Ea = 97.2 ± 0.8 kcal/mol
* CPC(C)C.N=C1CCSC1, Ea = 100.4 ± 0.8 kcal/mol

CCC(C)C#N.OC1=[BH-]C1=[SH+]
* CCC(C)C(=N)C(=[SH+])[BH-]=C=O, Ea = 38.8 ± 0.8 kcal/mol
* CCC(C)C#N.O=C=[BH-]C=[SH+], Ea = 52.3 ± 0.8 kcal/mol
* CCC(C)/C=N/C(O)=[BH-]\C#[S+], Ea = 54.5 ± 0.8 kcal/mol

C[C@H]1CC(=C=S)[C@@H]1O
* CC(C=O)CC#CS, Ea = 28.5 ± 0.6 kcal/mol
* CC(C=[OH+])CC#C[S-], Ea = 48.5 ± 2.1 kcal/mol
* CC(C=O)CC=C=S, Ea = 50.7 ± 2.1 kcal/mol
* CC1C=C(C(O)=S)C1, Ea = 60.3 ± 0.6 kcal/mol
* CC1=CC(=C=S)C1.O, Ea = 73.4 ± 0.6 kcal/mol

[BH3-]CC(C)=C1C=CC(=[O+]C)C=C1
* BCC(C)c1ccc(OC)cc1, Ea = 0.7 ± 0.8 kcal/mol

CC[C@](C)(O)C=C=C[C@H](N)F
* CCC(C)(O)C=C=CC=N.F, Ea = 41.2 ± 0.8 kcal/mol
* C=C=CC(C)(O)CC.N=CF, Ea = 99.9 ± 0.8 kcal/mol

CCC(=C=O)C1COCS1
* CCC1=CCOCSC1=O, Ea = 40.4 ± 0.7 kcal/mol
* CC/C(C=O)=C/COC=S, Ea = 42.9 ± 0.7 kcal/mol
* CCC(=C=O)/C=C/OCS, Ea = 61.9 ± 2.1 kcal/mol
* C=C.OC#CC1COCS1, Ea = 72.3 ± 0.7 kcal/mol
* CC/C(C=O)=C\COC=S, Ea = 72.8 ± 0.7 kcal/mol
* C=C(SCO)C(=C=O)CC, Ea = 76.0 ± 0.7 kcal/mol

C=CC(C)N(C)C(=C)F
* C/C=C/CC/C(F)=N\C, Ea = 31.8 ± 0.7 kcal/mol
* C/C=C/CC/C(F)=N/C, Ea = 36.2 ± 0.7 kcal/mol
* C=CC(C)[NH+]([CH2-])C(=C)F, Ea = 89.0 ± 0.6 kcal/mol
* C[C@H]1C=C(F)N(C)[C@@H]1C, Ea = 94.3 ± 0.7 kcal/mol

CCP1NC1Cl.FC1=NCCN1
* CCP1N[C@H](Cl)[C@@]2(F)NCCN12, Ea = 36.4 ± 0.9 kcal/mol
* CCP(F)NC(Cl)C1=NCCN1, Ea = 68.0 ± 0.9 kcal/mol

COC1(C)NCNCO1
* CC1=NCNCO1.CO, Ea = 47.8 ± 0.7 kcal/mol
* CO/C(C)=N\CNCO, Ea = 47.9 ± 0.7 kcal/mol
* C=NCNC(C)(O)OC, Ea = 54.0 ± 0.7 kcal/mol

CC(C)(S)C1=CC1
* C=CC(S)=C(C)C, Ea = 42.6 ± 2.1 kcal/mol
* C/C=C1\SC1(C)C, Ea = 49.6 ± 0.5 kcal/mol
* CC1(C)SC12CC2, Ea = 52.9 ± 0.5 kcal/mol
* CC(C)=C1CC1S, Ea = 54.4 ± 2.1 kcal/mol

SC1(CBr)CCS1
* S=C(CBr)CCS, Ea = 38.2 ± 0.5 kcal/mol
* [S-]CCC(=[SH+])CBr, Ea = 48.3 ± 2.1 kcal/mol
* SCC/C(S)=C/Br, Ea = 48.8 ± 2.1 kcal/mol
* SCC/C(S)=C\Br, Ea = 51.0 ± 2.1 kcal/mol
* BrCC1=CCS1.S, Ea = 61.2 ± 2.1 kcal/mol
* C=C.S=C(S)CBr, Ea = 63.6 ± 2.1 kcal/mol
* CCSC(=S)CBr, Ea = 78.3 ± 0.5 kcal/mol

C=C(O)[C@]1(N)C(=C)[C@@H]1C
* C#CC(C)/C(N)=C(\C)O, Ea = 44.7 ± 0.7 kcal/mol
* C=CC(C)C(=N)C(=C)O, Ea = 58.3 ± 0.7 kcal/mol
* C=C1[C@H](C)[C@]1(N)C(C)=O, Ea = 61.2 ± 0.6 kcal/mol
* C=C(O)C1=C(C)C1=C.N, Ea = 65.3 ± 0.6 kcal/mol
* C=C1[C@H](C)[C@@]12N[C@@]2(C)O, Ea = 73.0 ± 0.6 kcal/mol